Lowest calculated barriers found (gas phase, no zero-point energy)

# C/C(N)=C1/CCCSC1C
1. C/C=C1/CCCSC1(C)N; Ea = 51.7 ± 2.1 kcal/mol; energy change 6.0 ± 0.7 kcal/mol  ([1,3] shift of a group)